Loss of acetaldehyde, calculated (gas phase, electronic energies; products apart; closed-shell steps only; from a machine-learned potential)

barrier, reaction energy in kJ/mol
CCOC(C)(N)C=S → C/C([NH3+])=C/[S-].CC=O: 216 ± 3, 93 ± 2
CCOOBr → CC=O.OBr: 137 ± 9, -201 ± 1
CC(O)C(=C=O)CON → CC=O.NOCC#CO: 219 ± 3, 203 ± 3
C=C(OCC)OC(O)OC → C=COC(O)OC.CC=O: 422 ± 2, 50 ± 2
CCC/C(CC)=N/C(C)O → CC=O.CCCC(=N)CC: 170 ± 3, 52 ± 3
CCOC(C)(N)C=S → C/C(N)=C\S.CC=O: 135 ± 2, 21 ± 2